Loss of ethanol, calculated barrier and reaction energy (gas phase, no zero-point energy; products apart; closed-shell steps only; ±0.6 kcal/mol)

barrier, reaction energy in kcal/mol
CCOC(C)(F)NC>>C/N=C(/C)F.CCO  61.0  17.5
CCOC(C)(O)CN=O>>CC(=O)CN=O.CCO  45.8  11.5
CCOC(C)(F)NC>>C=C(F)NC.CCO  67.0  26.7
CCOC(C)(O)CN=O>>C/C(O)=C\N=O.CCO  53.5  10.9
CCOC(NS)C(C)C>>CC(C)/C=N\S.CCO  56.3  13.6
CCOC(C)(O)CN=O>>CC(=O)/C=N\O.CCO  47.4  -5.2